Lowest calculated barriers found (gas phase, no zero-point energy; closed-shell steps only; machine-learned potential, ±0.6 kcal/mol)

Reactions of CN1NCC=CC1=O

| product | reaction energy (kcal/mol) | barrier (kcal/mol) |
|---|---|---|
| C[NH+]1NC=CC=C1[O-] | +31.0 | 55.5 |
| C[N+]1=NCCC=C1[O-] | +32.1 | 59.5 |
| C=NNCCC=C=O | +29.4 | 66.7 |
| CN1NCC=C=C1O | +53.1 | 72.7 |
| CN1N2CC=CC12O | +30.9 | 77.0 |
| C=NC(=O)/C=C\CN | +3.8 | 77.4 |
| C/N=C(O)/C=C\C=N | +1.9 | 85.1 |